Computed reactions, easiest found (gas phase, no zero-point energy; products apart; ±0.6 kcal/mol)

{
  "reactant": "C/C(=C/OC=N)CN",
  "reactions_kcal_mol": [
    {
      "product": "C#N.CC(C=O)CN",
      "barrier": 40,
      "reaction_energy": 2,
      "type": "loss of hydrogen cyanide"
    },
    {
      "product": "C/C(C=O)=C\\N.C=N",
      "barrier": 58,
      "reaction_energy": 8
    },
    {
      "product": "C/C(C=O)=C/N.C=N",
      "barrier": 61,
      "reaction_energy": 7
    },
    {
      "product": "C=C(CN)[C@@H]1O[C@@H]1N",
      "barrier": 75,
      "reaction_energy": 13
    },
    {
      "product": "CC1(COC=N)CN1",
      "barrier": 83,
      "reaction_energy": 8
    }
  ]
}